Computed activation energies (gas phase, no zero-point energy; relative to separate molecules; from a machine-learned potential)

# C[C@H](F)C[C@H](N)O
* CC(F)CC=O.N, barrier 42.3 ± 0.5 kcal/mol  (loss of ammonia)
* CC(F)CC=N.O, barrier 56.1 ± 0.5 kcal/mol  (loss of water)
* CC(F)/C=C/N.O, barrier 58.6 ± 0.5 kcal/mol  (loss of water)
* C=CCC(N)O.F, barrier 60.3 ± 0.5 kcal/mol  (loss of hydrogen fluoride)
* C/C=C/C(N)O.F, barrier 61.3 ± 0.5 kcal/mol  (loss of hydrogen fluoride)
* CC(F)/C=C/O.N, barrier 66.9 ± 0.5 kcal/mol  (loss of ammonia)
* CC(C)F.NC=O, barrier 78.9 ± 0.5 kcal/mol
# CN1C=C=NCN1C
* C/N=C/C#N.C=NC, barrier 9.6 ± 0.6 kcal/mol  (retro-[4+2] cycloaddition)
# C[C@](N)(CS)[C@@H](O)F
* CC(N)(C=O)CS.F, barrier 47.4 ± 0.6 kcal/mol  (loss of hydrogen fluoride)
* C[C@]([NH3+])([CH-]S)[C@@H](O)F, barrier 67.3 ± 0.6 kcal/mol  ([1,3] hydrogen shift)
* C=S.C[C@@H](N)[C@@H](O)F, barrier 79.5 ± 0.7 kcal/mol
* C=C(CS)C(O)F.N, barrier 81.5 ± 0.6 kcal/mol  (loss of ammonia)
* CC(N)CS.O=CF, barrier 89.6 ± 0.6 kcal/mol
* CC(=N)CS.OCF, barrier 109.1 ± 0.6 kcal/mol
# C=CC=C=C(C)C(N)O
* C=CC=C=C(C)C=O.N, barrier 43.6 ± 0.6 kcal/mol  (loss of ammonia)
* C=CCC#CC.NC=O, barrier 44.1 ± 0.7 kcal/mol
* C=CC=C=C(C)C=N.O, barrier 52.4 ± 0.7 kcal/mol  (loss of water)
* C=CCC#CC.N=CO, barrier 53.2 ± 0.6 kcal/mol
* C/C=C\C=C(/C)C(N)=O, barrier 59.5 ± 0.6 kcal/mol
* C/C=C\C1=C(C(N)O)C1, barrier 63.9 ± 0.7 kcal/mol
# ClC12CC=C1CNC=N2
* C=CC1=C(Cl)N=CNC1, barrier 35.3 ± 0.6 kcal/mol  (ring opening)
* C=C=CC/C(Cl)=N/C=N, barrier 56.2 ± 0.7 kcal/mol
* Cl[C@]12CC[C@]13CN3C=N2, barrier 81.6 ± 0.6 kcal/mol
* C=N/C=N\C1(Cl)C=CC1, barrier 108.6 ± 2.1 kcal/mol
# CCSC(O)S.CO/C(Cl)=C/N
* CCS[C@H](S)O[C@@](Cl)(CN)OC, barrier 43.8 ± 0.8 kcal/mol  (addition)
# O=c1onns1.OCC(O)CS
* N#N.O=C=O.OCC(O)C[SH]=S, barrier -0.5 ± 0.8 kcal/mol  (loss of nitrogen)
* OC[C@H](CS)O[C@@]1(O)ON=NS1, barrier 42.8 ± 0.8 kcal/mol  (addition)
# C=C(F)/C(COCC)=C(\C)O
* C=C(O)/C(COCC)=C(\C)F, barrier 44.5 ± 0.8 kcal/mol  ([1,5] hydrogen shift)
* C=C.C=C(F)/C(CO)=C(\C)O, barrier 76.7 ± 0.8 kcal/mol  (loss of ethylene)
* C=C(F)[C@]1(COCC)C[C@H]1O, barrier 77.5 ± 2.1 kcal/mol